Isomers by computed energy, kcal/mol (gas phase, no zero-point energy; best shapes found; machine-learned potential)

| isomer | energy |
|---|---|
| C=C(S)/C(=C\N)C(=O)CC | 0.0 |
| CC(=S)/C(CN)=C1\OC1C | 32.2 ± 0.7 |
| C=C(S)[C@]1(CN)C(=O)[C@@H]1C | 34.7 ± 0.7 |
| C=C1S[C@]1(CN)[C@@H]1O[C@H]1C | 40.7 ± 0.7 |
| C=C(S)/C(CN)=C1\OC1C | 42.5 ± 0.7 |

| isomer | energy |
|---|---|
| O=CSC(/C=N/S)CBr | 0.0 |
| S/N=C/[C@H]1CO[C@H](Br)S1 | 4.3 ± 0.7 |
| C=C(/C=N/S)SC(O)Br | 8.9 ± 0.7 |
| SN/C=C1\COC(Br)S1 | 10.1 ± 0.7 |
| S=C(Br)OC/C=C\NS | 15.1 ± 0.7 |
| S=N/C=C\COC(S)Br | 38.2 ± 2.1 |

| isomer | energy |
|---|---|
| CCB(C)C(C)(C)[SiH3] | 0.0 |
| CBCCC(C)(C)[SiH3] | 11.9 ± 0.6 |
| CCBCC(C)(C)[SiH3] | 14.0 ± 0.6 |
| BCC(C)(C)[SiH2]CC | 16.7 ± 0.6 |
| CCB[SiH2]C(C)(C)C | 19.2 ± 0.6 |

| isomer | energy |
|---|---|
| C/C=N/C(C)=N\C | 0.0 |
| C=C1C(C)NN1C | 35.5 ± 0.5 |
| C[C@H]1N2N(C)[C@@]12C | 63.7 ± 0.5 |

| isomer | energy |
|---|---|
| Cc1cccc([N+](=O)[O-])c1 | 0.0 |
| Cc1cccc(ON=O)c1 | 2.0 ± 0.7 |
| CC1=CC2=[N+]([O-])OC2C=C1 | 55.6 ± 0.8 |

| isomer | energy |
|---|---|
| CO[C@H]1COCN[C@@H]1N | 0.0 |
| C=N[C@H](N)[C@H](CO)OC | 12.3 ± 0.6 |
| COC(C=N)COCN | 14.4 ± 0.6 |